Lowest calculated barriers found (gas phase, electronic energies; products apart; machine-learned potential, ±0.5 kcal/mol)

From O=C(F)B1CC1Cl

| product | reaction energy (kcal/mol) | barrier (kcal/mol) | kind |
|---|---|---|---|
| [O+]#C[B-]1(F)CC1Cl | -42.1 | 4.7 | [1,2] shift of a group |
| C=CB(Cl)C(=O)F | -52.4 | 9.7 |  |
| Cl.O=C(F)B1C=C1 | 2.4 | 55.6 | loss of hydrogen chloride |